Lowest calculated barriers found (gas phase, electronic energies; products apart; machine-learned potential)

# C#CC(Br)C[SiH3]

| product | barrier (kcal/mol) | reaction energy (kcal/mol) | kind |
|---|---|---|---|
| C#CC=C.[SiH3]Br | 42.3 ± 0.4 | -5.7 ± 0.4 |  |
| [SiH3]CC=C=CBr | 46.6 ± 2.0 | -1.3 ± 0.4 | [1,3] shift of a group |
| Br.C#C/C=C/[SiH3] | 48.6 ± 0.4 | 15.9 ± 0.5 | loss of hydrogen bromide |
| C1[SiH2]CC2[Br+][C-]12 | 50.5 ± 0.4 | 28.4 ± 0.4 |  |
| C=C1[SiH2]CC1Br | 51.3 ± 0.4 | -18.8 ± 0.4 |  |
| C#CC([SiH3])CBr | 57.1 ± 0.5 | -1.2 ± 0.4 |  |
| [SiH3]CC1C=C1Br | 57.3 ± 2.1 | 19.5 ± 0.4 |  |
| C=C=CBr.C=[SiH2] | 63.7 ± 0.4 | 42.8 ± 0.4 |  |